Easiest calculated reactions found for COCOCOC(C)=O, by partner (gas phase, electronic energies; reactants and products apart; closed-shell steps only; machine-learned potential, ±0.7 kcal/mol)

- phosphine → COCOCOC(C)(O)P (barrier 57 kcal/mol, reaction energy +6 kcal/mol)
- hydrogen chloride → COCOCOC(C)(O)Cl (barrier 23 kcal/mol, reaction energy +8 kcal/mol)
- phosphaethene → C=C(OCOCOC)OPC (barrier 36 kcal/mol, reaction energy -3 kcal/mol)
- hydroxylamine → CC(=O)NO.COCOCO (barrier 40 kcal/mol, reaction energy -2 kcal/mol)
- hydrogen bromide → COCOCOC(C)(O)Br (barrier 16 kcal/mol, reaction energy +3 kcal/mol)
- nitrone → COC(CN(C)O)OCOC(C)=O (barrier 47 kcal/mol, reaction energy -20 kcal/mol)
- methanol → COCOCOC(C)(O)OC (barrier 42 kcal/mol, reaction energy 0 kcal/mol)
- methyl vinyl ether → C=C(OCOCOC)OC(C)OC (barrier 45 kcal/mol, reaction energy +10 kcal/mol)